Easiest reactions found, calculated (gas phase, no zero-point energy; products apart; closed-shell steps only; ±3 kJ/mol)

reaction, reaction energy, barrier (kJ/mol)
CO/C=C(/F)SSN>>COCC1(F)SS1=N,83,169
OCc1ccc(C(F)(F)F)cc1>>FC(F)(F)C1=CCC2(C=C1)CO2,172,341
OCc1ccc(C(F)(F)F)cc1>>C=O.FC(F)(F)c1ccccc1,81,388
C=C(N)C(=C)OC([SiH3])CC>>CCC([SiH3])OC1=C(N)CC1,39,183
C=C(N)C(=C)OC([SiH3])CC>>C=C(N)[C@H]1C[SiH2][C@H](CC)O1,-89,195
C=C(N)C(=C)OC([SiH3])CC>>CCC1O/C(=C(/C)N)C[SiH2]1,-97,210
C=C(N)C(=C)OC([SiH3])CC>>C=C1O[C@H](CC)[SiH2][C@@]1(C)N,-61,214
C=C(N)C(=C)OC([SiH3])CC>>[CH2-]C1=C([NH3+])C[SiH2]C(CC)O1,156,262